Lowest calculated barriers found (electronic energies, gas phase; relative to separate molecules)

Start: C1=NC2PN2C1.C[C@H]1S[C@]1(C)F
  C[C@@H]1[C@@](C)(F)S[PH]12[C@H]1N=CCN12   barrier 48.6 ± 2.2 kcal/mol, energy change -11.8 ± 0.9 kcal/mol